Calculated reaction energies (electronic energies, gas phase; reactants and products apart; closed-shell steps only; ±3 kJ/mol)

Reactant: CN1SN1C(N)N=O.ClC1=CC=CN=C1
Product: CN1SN1/C(N)=N\OC1C=NC=C(Cl)C1
Reaction energy: -18 kJ/mol

Reactant: CN1SN1C(N)N=O.ClC1=CC=CN=C1
Product: CN1SN1[C@H](N=O)N[C@H]1CC=NC=C1Cl
Reaction energy: 60 kJ/mol

Reactant: CN1SN1C(N)N=O.ClC1=CC=CN=C1
Product: CN1SN1[C@H](N=O)N[C@H]1C=NC=C(Cl)C1
Reaction energy: 62 kJ/mol

Reactant: CN1SN1C(N)N=O.ClC1=CC=CN=C1
Product: N[C@H](N=O)N1SN1C[C@@H]1C=C[C@@H](Cl)C=N1
Reaction energy: 33 kJ/mol

Reactant: CP1C[C@H]2CS[C@H]2[C@@H]1S
Product: C=S.CP1CC=CC1S
Reaction energy: 118 kJ/mol

Reactant: CP1C[C@H]2CS[C@H]2[C@@H]1S
Product: C=CCP(C)C(S)C=S
Reaction energy: 78 kJ/mol

Reactant: CP1C[C@H]2CS[C@H]2[C@@H]1S
Product: CP(C=S)CC1CSC1
Reaction energy: 72 kJ/mol

Reactant: CP1C[C@H]2CS[C@H]2[C@@H]1S
Product: CP1CC(CS)=CC1S
Reaction energy: -9 kJ/mol

Reactant: CP1C[C@H]2CS[C@H]2[C@@H]1S
Product: C=C1CS[C@H]1[C@H](S)PC
Reaction energy: 92 kJ/mol

Reactant: CNC1(C)CO[SiH2]C1=N
Product: C=N.CC1=C(N)[SiH2]OC1
Reaction energy: 48 kJ/mol

Reactant: CNC1(C)CO[SiH2]C1=N
Product: C/N=C(\C)CO[SiH2]C=N
Reaction energy: 50 kJ/mol

Reactant: CNC1(C)CO[SiH2]C1=N
Product: C=C1CO[SiH2]C1=N.CN
Reaction energy: 88 kJ/mol

Reactant: CNC1(C)CO[SiH2]C1=N
Product: CNC1(C)CO[SiH]=C1N
Reaction energy: 114 kJ/mol

Reactant: CNC1(C)CO[SiH2]C1=N
Product: CNC(C)CO[SiH2]C#N
Reaction energy: -74 kJ/mol

Reactant: C=CC(O)N1CC=C1C
Product: C=C/C(C)=N/C(O)C=C
Reaction energy: -67 kJ/mol

Reactant: C=CC(O)N1CC=C1C
Product: CC1=NCC1C/C=C/O
Reaction energy: -53 kJ/mol

Reactant: C=CC(O)N1CC=C1C
Product: C=C1[C@H]2CN1[C@H](O)[C@H]2C
Reaction energy: -30 kJ/mol

Reactant: C=CC(O)N1CC=C1C
Product: C/C=C/O.CC1=CC=N1
Reaction energy: 190 kJ/mol

Reactant: C[C@H]1C[C@@H](N)[C@@H]1[C@@H](Cl)ON
Product: C[C@H]1C[C@@H](N)[C@H](ON)[C@@H]1Cl
Reaction energy: -58 kJ/mol

Reactant: C[C@H]1C[C@@H](N)[C@@H]1[C@@H](Cl)ON
Product: C[C@@H](CC=N)C[C@@H](Cl)ON
Reaction energy: -20 kJ/mol

Reactant: C[C@H]1C[C@@H](N)[C@@H]1[C@@H](Cl)ON
Product: C[C@H]1C[C@@H](N)[C@@H](Cl)[C@@H]1ON
Reaction energy: -65 kJ/mol

Reactant: O=C1OCONC=C1Br
Product: N=CC(Br)C(=O)OC=O
Reaction energy: -182 kJ/mol

Reactant: O=C1OCONC=C1Br
Product: N=CC1(Br)OCOC1=O
Reaction energy: -166 kJ/mol

Reactant: O=C1OCONC=C1Br
Product: O=C=C(Br)CNOC=O
Reaction energy: 24 kJ/mol

Reactant: O=C1OCONC=C1Br
Product: [O-]C1=C(Br)C=N[OH+]CO1
Reaction energy: 168 kJ/mol

Reactant: O=C1OCONC=C1Br
Product: O=C1OCON2CC12Br
Reaction energy: 50 kJ/mol

Reactant: O=C1OCONC=C1Br
Product: OC12OCON1C=C2Br
Reaction energy: 99 kJ/mol

Reactant: CC1=CCC(O)=C(S)O1
Product: C/C(O)=C/CC(O)=C=S
Reaction energy: 97 kJ/mol

Reactant: CC1=CCC(O)=C(S)O1
Product: CC1=CCC(O)C(=S)O1
Reaction energy: -25 kJ/mol

Reactant: CC1=CCC(O)=C(S)O1
Product: CC1=CCC(=O)C(S)O1
Reaction energy: -21 kJ/mol

Reactant: CC1=CCC(O)=C(S)O1
Product: C=C=CC/C(O)=C(\O)S
Reaction energy: 135 kJ/mol

Reactant: CC1=CCC(O)=C(S)O1
Product: CC1=CC=C=C(S)O1.O
Reaction energy: 213 kJ/mol

Reactant: CC1=CCC(O)=C(S)O1
Product: C/C=C(/C)OC(S)=C=O
Reaction energy: 119 kJ/mol

Reactant: COC(C)N/C(C)=C\Cl
Product: C/C=N/C(C)=C\Cl.CO
Reaction energy: 75 kJ/mol

Reactant: COC(C)N/C(C)=C\Cl
Product: C=CN/C(C)=C\Cl.CO
Reaction energy: 78 kJ/mol

Reactant: COC(C)N/C(C)=C\Cl
Product: C[C@H]1N[C@](C)(CCl)CO1
Reaction energy: -70 kJ/mol

Reactant: COC(C)N/C(C)=C\Cl
Product: C=C([CH-]Cl)[NH2+]C(C)OC
Reaction energy: 251 kJ/mol